Computed barriers and reaction energies (gas phase, electronic energies; products apart; closed-shell steps only)

C1CC([S:2][CH3:1])=[N:3][SiH2]1>>C1CC(=[S:2])[N:3]([CH3:1])[SiH2]1
broken C1-S2; formed C1-N3
barrier 262 ± 2 kJ/mol; reaction energy -30 ± 2 kJ/mol

C[S:1]C1=N[SiH2]C[CH2:2]1>>C[SH+:1]C1=[CH:2]C[SiH2][N-]1
broken C2-H3; formed S1-H3
barrier 325 ± 2 kJ/mol; reaction energy 262 ± 2 kJ/mol

CSC1=[N:1][SiH2]C[CH2:2]1>>CSC1=[CH:2]C[SiH2][NH:1]1
broken C2-H3; formed N1-H3
barrier 362 ± 2 kJ/mol; reaction energy 29 ± 2 kJ/mol

CSC1=[N:1][SiH2:2][CH2:3]C1>>CSC(C[CH:3]=[SiH2:2])=[NH:1]
broken N1-Si2, C3-H4; formed N1-H4
barrier 378 ± 2 kJ/mol; reaction energy 238 ± 2 kJ/mol

C1C[C:3]([S:2][CH3:1])=N[SiH2]1>>C1C[CH:3]=N[SiH2]1.[CH2:1]=[S:2]
broken C1-H4, S2-C3; formed C3-H4
barrier 474 ± 2 kJ/mol; reaction energy 158 ± 2 kJ/mol

CN(C)OC(C)(C)[CH:1]([OH:2])[Cl:3]>>CN(C)OC(C)(C)[CH:1]=[O:2].[ClH:3]
broken C1-Cl3, O2-H4; formed Cl3-H4
barrier 159 ± 3 kJ/mol; reaction energy 60 ± 3 kJ/mol

CC(C)(C(O)Cl)[O:3][N:1](C)[CH3:2]>>CC(C)(C(O)Cl)[OH:3].C[N:1]=[CH2:2]
broken N1-O3, C2-H4; formed O3-H4
barrier 248 ± 3 kJ/mol; reaction energy -68 ± 3 kJ/mol

CC(/N=C\[SH:2])=[O:1]>>C/C(=N/C=[S:2])[OH:1]
broken S2-H3; formed O1-H3
barrier 17 ± 2 kJ/mol; reaction energy -7 ± 2 kJ/mol

O=[C:2](/N=C\[SH:3])[CH3:1]>>O=[C:2]=NC=[S:3].[CH4:1]
broken C1-C2, S3-H4; formed C1-H4
barrier 241 ± 2 kJ/mol; reaction energy 45 ± 2 kJ/mol

S/C=N\C([CH3:1])=[O:2]>>S/C=N\C(=[CH2:1])[OH:2]
broken C1-H3; formed O2-H3
barrier 292 ± 2 kJ/mol; reaction energy 69 ± 2 kJ/mol

NOC(S)(C[OH:3])[CH:1]=[S:2]>>NO[C@@]1(S)C[O:3][C@H:1]1[SH:2]
broken O3-H4; formed C1-O3, S2-H4
barrier 182 ± 2 kJ/mol; reaction energy 34 ± 2 kJ/mol

N[O:1][C:2](C=S)(CO)[SH:3]>>N[OH:1].OC[C:2](C=S)=[S:3]
broken O1-C2, S3-H4; formed O1-H4
barrier 193 ± 2 kJ/mol; reaction energy 53 ± 2 kJ/mol

OCC(S)(C=[S:2])O[NH2:1]>>OCC(S)(C=[SH+:2])O[NH-:1]
broken N1-H3; formed S2-H3
barrier 213 ± 9 kJ/mol; reaction energy 194 ± 9 kJ/mol

C[C@H]1CC[C@@H](C)[C@:1]1([CH3:2])[SH:3]>>C[C@H]1CC[C@@H](C)[C:1]1=[CH2:2].[SH2:3]
broken C1-S3, C2-H4; formed S3-H4
barrier 270 ± 3 kJ/mol; reaction energy 90 ± 3 kJ/mol

C[C@H]1CC[C@@H:1](C)[C@:2]1(C)[SH:3]>>CC(CC[CH2:1]C)[C:2](C)=[S:3]
broken C1-C2, S3-H4; formed C1-H4
barrier 298 ± 3 kJ/mol; reaction energy 53 ± 3 kJ/mol

C[C@H]1CC[C@@H:1]([CH3:2])[C@:3]1(C)[SH:4]>>C[C@H]1CC[C@H:1]([SH:4])[C:3]1(C)[CH3:2]
broken C1-C2, C3-S4; formed C1-S4, C2-C3
barrier 343 ± 3 kJ/mol; reaction energy 5 ± 3 kJ/mol

C[C@@H]1C[CH2:3][C@H:2]([CH3:1])[C@@]1(C)S>>C[C@H](C[CH3:3])[C@](C)(S)[CH:2]=[CH2:1]
broken C1-H4, C2-C3; formed C3-H4
barrier 482 ± 3 kJ/mol; reaction energy 86 ± 3 kJ/mol

C[C@@H]1CC[C@H:1](C)[C@:2]1(S)[CH3:3]>>C[C@@H]1CC[C:1](C)([CH3:3])[C@@H:2]1S
broken C1-H4, C2-C3; formed C1-C3, C2-H4
barrier 528 ± 9 kJ/mol; reaction energy 6 ± 3 kJ/mol

CS/C=[N:1]/[CH:2](CF)[OH:3]>>CSC=[NH:1].FC[CH:2]=[O:3]
broken N1-C2, O3-H4; formed N1-H4
barrier 200 ± 2 kJ/mol; reaction energy 75 ± 2 kJ/mol

CS/C=N/[CH:1](O)[CH2:2][F:3]>>CS/C=N/[C:1](O)=[CH2:2].[FH:3]
broken C1-H4, C2-F3; formed F3-H4
barrier 297 ± 2 kJ/mol; reaction energy 28 ± 2 kJ/mol

CS/C=[N:1]/[CH:2](O)[CH2:3]F>>CSC=[NH:1].O/[CH:2]=[CH:3]\F
broken N1-C2, C3-H4; formed N1-H4
barrier 313 ± 2 kJ/mol; reaction energy 100 ± 2 kJ/mol

CS/C=N/[CH:1]([OH:2])[CH2:3]F>>CS/C=N/[CH:1]=[CH:3]/F.[OH2:2]
broken C1-O2, C3-H4; formed O2-H4
barrier 342 ± 2 kJ/mol; reaction energy 65 ± 2 kJ/mol